Lowest calculated barriers found (electronic energies, gas phase; relative to separate molecules; closed-shell steps only; ±0.8 kcal/mol)

From C=C(C)CN.NN
  CC(C)(CN)NN   Ea = 52.9 kcal/mol   ΔE -21.0 kcal/mol  (addition)

---

From C/C=C/c1ccncc1.NN
  CCC(NN)c1ccncc1   Ea = 56.9 kcal/mol   ΔE -18.3 kcal/mol  (addition)

---

From C=C(C)c1ccc(F)cc1.NN
  CC(C)(NN)c1ccc(F)cc1   Ea = 51.9 kcal/mol   ΔE -19.3 kcal/mol  (addition)
  CC(CNN)c1ccc(F)cc1   Ea = 53.2 kcal/mol   ΔE -16.7 kcal/mol  (addition)